Partners for Fc1ccc[nH]1: lowest computed barriers found (gas phase, no zero-point energy; reactants and products apart; machine-learned potential, ±0.6 kcal/mol)

| partner | products | barrier (kcal/mol) | reaction energy (kcal/mol) |
|---|---|---|---|
| vinyl alcohol | O[C@@H]1C[C@@]2(F)C=C[C@@H]1N2 | 28 | -12 |
| boron trifluoride | F.FB(F)n1cccc1F | 31 | +13 |
| ethanol | CCO.FC1=NCC=C1 | 40 | +5 |
| N,N-dimethylvinylamine | CC(N(C)C)n1cccc1F | 22 | -20 |
| 1,3-butadiene | C=C[C@@H]1C[C@H]2C=C[C@]1(F)N2 | 26 | -10 |
| hydroxyborane | OBC1C=C(F)NC1 | 28 | -11 |
| ozone | FC1=C[C@@H]2OOO[C@@H]2N1 | 2 | -44 |
| hydrazoic acid | [N-]=[N+]=NC1C=C(F)NC1 | 27 | +1 |
| hydrogen cyanide | F[C@@]12C=C[C@@H](N=C1)N2 | 32 | +17 |
| formic acid | O=COC1C=C(F)NC1 | 31 | +3 |
| aniline | NC1=C[C@@H]2C=C[C@H]1[C@@H]1C=CN[C@]21F | 42 | +11 |
| 2-methoxybutadiene | C=C(OC)[C@@H]1C[C@@H]2C=C[C@@]1(F)N2 | 25 | -10 |
| hydrogen chloride | Cl.FC1=NCC=C1 | 17 | +5 |
| dimethylborane | CB(C)[C@@H]1C=CN[C@H]1F | 12 | -21 |
| borane | B[C@@H]1C=CN[C@H]1F | 1 | -15 |
| pyridine | FC1=C[C@@H]2[C@@H]3C=C[C@@H](N=C3)[C@@H]2N1 | 37 | +12 |